Calculated reaction energies (electronic energies, gas phase; relative to separate molecules; products apart, ions in contact; closed-shell steps only)

reactant: C[C:1](P/C=C/N)([OH:2])[SH:3]
product: C[C:1](P/C=C/N)=[S:3].[OH2:2]
bonds: broken C1–O2, S3–H4; formed O2–H4
reaction energy: 36 ± 2 kJ/mol

reactant: CC(S)(P/[CH:2]=C/N)[OH:1]
product: CC(S)(P[CH2:2]C=[NH2+])[O-:1]
bonds: broken O1–H3; formed C2–H3
reaction energy: 152 ± 2 kJ/mol

reactant: C[C:1](P/C=C/N)([OH:2])[SH:3]
product: C[C:1](P/C=C/N)=[O:2].[SH2:3]
bonds: broken C1–S3, O2–H4; formed S3–H4
reaction energy: 37 ± 2 kJ/mol

reactant: C[C:1](O)([SH:2])[PH:3]/C=[CH:4]/N
product: C[C:1](O)=[S:2].N[CH2:4]C=[PH:3]
bonds: broken C1–P3, S2–H5; formed C4–H5
reaction energy: 69 ± 2 kJ/mol

reactant: C[C:1](O)([SH:2])[PH:3]/C=C/N
product: C/[C:1](O)=[P:3]/C=C/N.[SH2:2]
bonds: broken C1–S2, P3–H4; formed S2–H4
reaction energy: 58 ± 2 kJ/mol

reactant: N/C=C/P[C:2](O)([CH3:1])[SH:3]
product: N/C=C/P[C:2](O)=[CH2:1].[SH2:3]
bonds: broken C1–H4, C2–S3; formed S3–H4
reaction energy: 87 ± 2 kJ/mol

reactant: C[c:1]1c(O)coc1[CH2:2][O:3][NH2:4]
product: C[CH:1]1C(O)=COC1=[CH2:2].[O:3]=[NH:4]
bonds: broken C2–O3, N4–H5; formed C1–H5
reaction energy: 169 ± 3 kJ/mol

reactant: Cc1c(CON)o[cH:2]c1[OH:1]
product: CC1=C(CON)O[CH2:2]C1=[O:1]
bonds: broken O1–H3; formed C2–H3
reaction energy: -22 ± 3 kJ/mol

reactant: Cc1c(O)c[o:1][c:2]1[CH2:3]ON
product: CC(=C(\O)C=[O:1])/[CH:2]=[CH:3]\ON
bonds: broken O1–C2, C3–H4; formed C2–H4
reaction energy: 18 ± 3 kJ/mol

reactant: C(=NN1NS1)=[C:4]=[S:3].O=C/[N:2]=N/[CH3:1]
product: O=C[N:2](N=[CH2:1])[S:3][CH:4]=C=NN1NS1
bonds: broken C1–H5; formed N2–S3, H5–C4
reaction energy: -152 ± 9 kJ/mol

reactant: C(=NN1NS1)=[C:4]=[S:3].C/[N:1]=N/[CH:2]=O
product: C[N:1](N=[C:2]=O)[S:3][CH:4]=C=NN1NS1
bonds: broken C2–H5; formed N1–S3, H5–C4
reaction energy: -129 ± 9 kJ/mol

reactant: C/[N:1]=N/[CH:2]=O.S=C=[C:3]=[N:4]N1NS1
product: C[N:1](N=[C:2]=O)[C:3](=C=S)[NH:4]N1NS1
bonds: broken C2–H5; formed N1–C3, H5–N4
reaction energy: -164 ± 9 kJ/mol

reactant: C(=[CH2:1])=[N:2][C:3]1([OH:4])OCCS1
product: C([CH3:1])#[N:2].C1CS[C:3](=[O:4])O1
bonds: broken N2–C3, O4–H5; formed C1–H5
reaction energy: -139 ± 3 kJ/mol

reactant: C=C=N[C:1]1([OH:2])OCC[S:3]1
product: C=C=N[C:1](OCC[SH:3])=[O:2]
bonds: broken C1–S3, O2–H4; formed S3–H4
reaction energy: -32 ± 3 kJ/mol

reactant: C=C=[N:1][C:2]1([OH:3])OCCS1
product: C1CS[C:2](=[O:3])O1.C=C=[NH:1]
bonds: broken N1–C2, O3–H4; formed N1–H4
reaction energy: -23 ± 3 kJ/mol

reactant: C=[C:1]=N[C:2]1(O)OCC[S:3]1
product: C=[C:1]1N=[C:2](O)OCC[S:3]1
bonds: broken C2–S3; formed C1–S3
reaction energy: -74 ± 3 kJ/mol

reactant: C=[C:1]=N[C:2]1(O)OC[CH2:3][S:4]1
product: C=[CH:1]/N=[C:2](/O)OC[CH:3]=[S:4]
bonds: broken C2–S4, C3–H5; formed C1–H5
reaction energy: 1 ± 3 kJ/mol

reactant: C=C=N[C:1]1([OH:2])SCC[O:3]1
product: C=C=N[C:1](SCC[OH:3])=[O:2]
bonds: broken C1–O3, O2–H4; formed O3–H4
reaction energy: -16 ± 3 kJ/mol

reactant: CCC(C)/C(=C\Cl)[S:1][C:2](=O)[OH:3]
product: CCC(C)/C(=C\Cl)[SH:1].O=[C:2]=[O:3]
bonds: broken S1–C2, O3–H4; formed S1–H4
reaction energy: -14 ± 3 kJ/mol

reactant: CC[CH:1](C)/[C:2](=C\Cl)[S:3]C(O)=[O:4]
product: CC[C:1](C)=[C:2]=CCl.OC(=[S:3])[OH:4]
bonds: broken C1–H5, C2–S3; formed O4–H5
reaction energy: 165 ± 3 kJ/mol

reactant: CCC(C)/[C:1](=[CH:2]\Cl)[S:3]C(O)=[O:4]
product: CCC(C)[C:1]#[C:2]Cl.OC(=[S:3])[OH:4]
bonds: broken C1–S3, C2–H5; formed O4–H5
reaction energy: 197 ± 3 kJ/mol

reactant: F[C:2]1([CH3:1])CC[C:3]1=C=[O:4]
product: F[C:2](CC[C:3]#C[OH:4])=[CH2:1]
bonds: broken C1–H5, C2–C3; formed O4–H5
reaction energy: 114 ± 2 kJ/mol

reactant: C[C:1]1(F)[CH2:2][CH2:3][C:4]1=C=O
product: C[C:1](F)=[CH2:2].O=C=[C:4]=[CH2:3]
bonds: broken C1–C4, C2–C3
reaction energy: 151 ± 2 kJ/mol

reactant: CC1(F)C[CH2:1]C1=[C:2]=O
product: CC1(F)C[CH:1]=C1[CH:2]=O
bonds: broken C1–H3; formed C2–H3
reaction energy: 3 ± 2 kJ/mol

reactant: CCOC(C)[SiH2:1]C(C)=[O:2]
product: CCOC(C)/[SiH:1]=C(/C)[OH:2]
bonds: broken Si1–H3; formed O2–H3
reaction energy: 102 ± 3 kJ/mol

reactant: CC[O:1][CH:2]([SiH2]C(C)=O)[CH3:3]
product: CC(=O)[SiH2][CH:2]=[CH2:3].CC[OH:1]
bonds: broken O1–C2, C3–H4; formed O1–H4
reaction energy: 61 ± 3 kJ/mol

reactant: CCOC(C)[SiH2:1][C:2](=O)[CH3:3]
product: CCOC(C)[SiH:1]=[C:2]=O.[CH4:3]
bonds: broken Si1–H4, C2–C3; formed C3–H4
reaction energy: 115 ± 3 kJ/mol

reactant: CCOC(C)[SiH2:1][C:2](=O)[CH3:3]
product: CCOC(C)[SiH2:1][CH3:3].[O+]#[C-:2]
bonds: broken Si1–C2, C2–C3; formed Si1–C3
reaction energy: -17 ± 3 kJ/mol

reactant: C/[CH:3]=N/[NH:4]C=O.C=[C:1]=[C:2]1COS1
product: C=[CH:1][C@@:2]1([C@H:3](C)/N=[N:4]/C=O)COS1
bonds: broken N4–H5; formed C1–H5, C2–C3
reaction energy: -84 ± 4 kJ/mol

reactant: CN(N)[C:1](=O)[Br:2].N[C:4](C=O)=[CH2:3]
product: CN(N)[C:1](=O)[CH2:3][C:4](N)(C=O)[Br:2]
bonds: broken C1–Br2; formed C1–C3, Br2–C4
reaction energy: -91 ± 3 kJ/mol

reactant: C=C(N)[CH:2]=[O:3].CN(C(=O)Br)[NH2:1]
product: C=C(N)[CH:2]([NH:1]N(C)C(=O)Br)[OH:3]
bonds: broken N1–H4; formed N1–C2, H4–O3
reaction energy: -38 ± 3 kJ/mol

reactant: CN(N)[C:1](Br)=[O:2].O=CC(=[CH2:3])[NH2:4]
product: CN(N)[C:1](Br)([OH:2])[CH2:3]C(C=O)=[NH:4]
bonds: broken N4–H5; formed C1–C3, O2–H5
reaction energy: 0 ± 3 kJ/mol

reactant: C[N:1]([NH2:2])[C:3](=O)[Br:4].NC(C=O)=[CH2:5]
product: C[N:1]=[C:3]=O.[Br-:4].[NH2+]=C(C=O)[CH2:5][NH2:2]
bonds: broken N1–N2, C3–Br4; formed N2–C5
reaction energy: -75 ± 4 kJ/mol

reactant: C=CC(=[CH2:1])[C@@H:2]1[C@H:3]2CNC[C@@H:4]12
product: C=C/C([CH3:1])=[CH:2]/[C:4]1=[CH:3]CNC1
bonds: broken C2–C3, C4–H5; formed C1–H5
reaction energy: -54 ± 3 kJ/mol

reactant: C=CC(=C)[C@H]1[C@@H]2C[NH:3][CH2:2][C@@H:1]21
product: C=CC(=C)[C@H]1[C@H](C[N:3]=[CH2:2])[CH2:1]1
bonds: broken C1–C2, N3–H4; formed C1–H4
reaction energy: 43 ± 3 kJ/mol

reactant: CN(C)[C@H:4]1[C@H:1](C)[O:2][C:3]1=O
product: CN(C)/[CH:4]=[CH:1]/C.O=[C:3]=[O:2]
bonds: broken C1–O2, C3–C4
reaction energy: -61 ± 3 kJ/mol

reactant: C[C@@H]1[O:1][C:2](=O)[C@H:3]1N(C)C
product: CC([OH:1])[C:3](N(C)C)=[C:2]=O
bonds: broken O1–C2, C3–H4; formed O1–H4
reaction energy: 85 ± 3 kJ/mol

reactant: C=C1S[C@@H](CC)[N:1](CC)[C@H:2]1[OH:3]
product: C=C(SC(CC)[NH:1]CC)[CH:2]=[O:3]
bonds: broken N1–C2, O3–H4; formed N1–H4
reaction energy: 42 ± 3 kJ/mol

reactant: CCN1[C@@H](O)C(=[CH2:1])[S:2][C@H:3]1[CH2:4]C
product: CCN(C(O)C([CH3:1])=[S:2])/[CH:3]=[CH:4]/C
bonds: broken S2–C3, C4–H5; formed C1–H5
reaction energy: 49 ± 3 kJ/mol

reactant: CC[C@@H]1SC(=[CH2:1])[C@H:4](O)[N:2]1[CH2:3]C
product: CCC(S/C([CH3:1])=[CH:4]/O)/[N:2]=[CH:3]\C
bonds: broken N2–C4, C3–H5; formed C1–H5
reaction energy: 44 ± 3 kJ/mol

reactant: CC[C@@H]1SC(=[CH2:1])[C@H:5](O)[N:2]1[CH2:3][CH3:4]
product: CCC(S/C([CH2:1][CH3:4])=[CH:5]/O)[N:2]=[CH2:3]
bonds: broken N2–C5, C3–C4; formed C1–C4
reaction energy: 58 ± 3 kJ/mol